Calculated reactions and barriers (gas phase, no zero-point energy; products apart; ±0.6 kcal/mol)

reactant: CC/C(=N\CBr)C(=[NH:1])[OH:2]
product: CC/C(=N\CBr)C([NH2:1])=[O:2]
bonds: broken O2-H3; formed N1-H3
barrier: 36.5 kcal/mol
reaction energy: -14.4 kcal/mol

reactant: OC(/[C:3](=N/CBr)[CH2:2][CH3:1])=[NH:4]
product: OC(=[C:3]=NCBr)[NH2:4].[CH2:1]=[CH2:2]
bonds: broken C1-H5, C2-C3; formed N4-H5
barrier: 79.5 kcal/mol
reaction energy: 60.6 kcal/mol

reactant: CC/C(=N\[CH2:1]Br)C(O)=[NH:2]
product: CCC(/N=[CH:1]/Br)=C(\O)[NH2:2]
bonds: broken C1-H3; formed N2-H3
barrier: 88.4 kcal/mol
reaction energy: 5.6 kcal/mol

reactant: CC/[C:1](=N\CBr)[C:2](=N)[OH:3]
product: CC/[CH:1]=N\CBr.N=[C:2]=[O:3]
bonds: broken C1-C2, O3-H4; formed C1-H4
barrier: 89.6 kcal/mol
reaction energy: 7.5 kcal/mol


reactant: CC1=N[CH:1](C)C[N:2]=N1
product: CC1=N[NH:2]C[C:1](C)=N1
bonds: broken C1-H3; formed N2-H3
barrier: 38.1 kcal/mol
reaction energy: -12.2 kcal/mol

reactant: CC1=N[CH:1](C)[CH2:2]N=N1
product: CC(=N/N=[CH2:2])/N=[CH:1]\C
bonds: broken C1-C2
barrier: 38.6 kcal/mol
reaction energy: 7.7 kcal/mol

reactant: CC1=[N:1]C(C)[CH2:2]N=N1
product: CC1=NN=[CH:2]C(C)[NH:1]1
bonds: broken C2-H3; formed N1-H3
barrier: 45.9 kcal/mol
reaction energy: -9.2 kcal/mol

reactant: CC1=N[CH:1]([CH3:2])C[N:3]=N1
product: CC1=N[N:3]([CH3:2])C[CH:1]=N1
bonds: broken C1-C2; formed C2-N3
barrier: 59.8 kcal/mol
reaction energy: -2.5 kcal/mol

reactant: CC1CN=NC([CH3:1])=[N:2]1
product: CC1CN=NC(=[CH2:1])[NH:2]1
bonds: broken C1-H3; formed N2-H3
barrier: 68.2 kcal/mol
reaction energy: 6.3 kcal/mol


reactant: C[C@H:3]([C@H:2]1SCC1=[CH2:1])[OH:4]
product: C1S[CH:2]=C1[CH3:1].C[CH:3]=[O:4]
bonds: broken C2-C3, O4-H5; formed C1-H5
barrier: 47.0 kcal/mol
reaction energy: 15.6 kcal/mol

reactant: C[C@H]([C@H]1SC[C:2]1=[CH2:1])[OH:3]
product: C[C@@H]1[C@H]2SC[C@@:2]2([CH3:1])[O:3]1
bonds: broken O3-H4; formed C1-H4, C2-O3
barrier: 70.0 kcal/mol
reaction energy: 4.2 kcal/mol

reactant: C=C1[CH2:1][S:2][C@@H:3]1[C@@H](C)O
product: C=C([CH:1]=[S:2])[CH2:3]C(C)O
bonds: broken C1-H4, S2-C3; formed C3-H4
barrier: 70.5 kcal/mol
reaction energy: -1.9 kcal/mol

reactant: C=C1CS[C@@H]1[C@@H:1]([CH3:2])[OH:3]
product: C=C1CSC1[CH:1]=[CH2:2].[OH2:3]
bonds: broken C1-O3, C2-H4; formed O3-H4
barrier: 73.5 kcal/mol
reaction energy: 16.2 kcal/mol